Hydrogen shift: 10 computed examples (gas phase, electronic energies; closed-shell steps only; from a machine-learned potential)

(barrier, reaction energy; kcal/mol)
- C[C@H]1C=[NH+][CH-][C@]1(F)S → CC1=CNCC1(F)S: 28.8 ± 0.6, -30.9 ± 0.6
- CC1=C(Br)C(C)N(C)CN1 → CC1=C(Br)C(C)[NH+](C)C[N-]1: 54.1 ± 0.7, 33.1 ± 0.7
- CC1CC(Cl)=CC(=O)N1 → CC1C=C(Cl)C=C([O-])[NH2+]1: 62.9 ± 0.7, 35.2 ± 0.6
- [NH-]C1=CCCC1=[NH2+] → N=C1C=CCC1N: 64.6 ± 2.1, -22.3 ± 0.5
- CCC1(CC)SPNC1=S → CCC1(CC)[SH+]PN=C1[S-]: 67.9 ± 0.7, 41.3 ± 0.7
- CN1C=COC1F → C[N+]1=C(F)OC[CH-]1: 71.7 ± 0.6, 46.0 ± 0.5
- FC1=NOC(F)C1 → FC1=CC(F)[OH+][N-]1: 75.0 ± 0.5, 55.7 ± 0.5
- C1CC2(CC2)NCN1 → [CH-]1CNC[NH2+]C12CC2: 82.9 ± 0.6, 73.0 ± 0.6
- CC([NH3+])c1ccc(N)cc1 → CC([NH3+])C1=CCC(=N)C=C1: 84.1 ± 0.7, 34.4 ± 0.7
- CN1CCC(C)(N)C1=N → C[NH+]1C[CH-]C(C)(N)C1=N: 88.4 ± 0.6, 76.8 ± 0.6